Calculated start, saddle point and product (electronic energies, gas phase; machine-learned potential, ±0.6 kcal/mol)

OCN=C=S.[C-]#N → C=O.N#C[S-].[C-]#[NH+] (loss of formaldehyde)

Reactant (Å):
C -0.218 0.811 0.183
N -1.041 -0.172 0.899
C -1.342 -0.880 1.789
S -1.839 -1.859 2.954
O 1.115 0.582 0.345
H -0.511 1.774 0.605
H -0.514 0.753 -0.865
H 1.425 0.205 -0.541
C 1.522 -0.407 -3.260
N 1.552 -0.229 -2.100

Transition state (Å), 9.4 kcal/mol above it:
C -0.149 1.006 0.166
N -1.293 -0.293 0.836
C -1.519 -0.929 1.804
S -1.879 -1.827 3.109
O 1.057 0.650 0.202
H -0.500 1.738 0.895
H -0.662 1.049 -0.799
H 1.437 0.098 -1.027
C 1.959 -0.636 -3.127
N 1.699 -0.274 -2.047

Product (Å), at 3.9 kcal/mol:
C 0.294 0.059 0.626
N -0.910 -2.680 0.660
C -1.609 -2.041 1.359
S -2.514 -1.043 2.317
O 1.242 0.614 0.099
H 0.391 -0.441 1.593
H -0.702 0.043 0.175
H 1.238 1.449 -1.369
C 1.409 2.623 -3.218
N 1.313 1.997 -2.239

Bond lengths, start to saddle to product (Å; atoms in order): C1-N2 1.47, 1.86, 2.99; O5-H8 1.01, 1.40, 1.69; H8-N10 1.62, 1.12, 1.03


C/C=C/[C@]1(C=N)C[C@H]1O → C/C=C/C(=C/N)CC=O

Reactant (Å):
C -2.385 -0.229 -2.183
C -1.178 -0.401 -1.318
C -0.849 0.414 -0.313
C 0.335 0.211 0.564
C 0.366 -1.021 1.369
N 1.338 -1.291 2.156
C 1.016 1.440 1.154
C 1.717 0.716 0.074
O 2.865 -0.008 0.297
H -2.967 0.638 -1.872
H -3.028 -1.109 -2.136
H -2.101 -0.097 -3.227
H -0.532 -1.246 -1.535
H -1.481 1.272 -0.101
H -0.478 -1.697 1.226
H 1.205 -2.189 2.610
H 1.406 1.321 2.156
H 0.553 2.392 0.928
H 1.704 1.140 -0.919
H 2.737 -0.496 1.128

Transition state (Å), 8.3 kcal/mol above it:
C -2.494 -0.160 -2.097
C -1.292 -0.366 -1.233
C -0.933 0.449 -0.235
C 0.210 0.225 0.662
C 0.414 -1.022 1.283
N 1.506 -1.283 1.965
C 1.061 1.405 1.068
C 1.917 0.740 0.090
O 2.896 -0.045 0.435
H -3.079 0.693 -1.758
H -3.138 -1.040 -2.091
H -2.203 0.013 -3.135
H -0.665 -1.225 -1.452
H -1.527 1.341 -0.050
H -0.345 -1.784 1.120
H 1.556 -2.240 2.286
H 1.431 1.381 2.089
H 0.631 2.352 0.765
H 1.804 0.968 -0.964
H 2.494 -0.641 1.306

Product (Å), at -17.6 kcal/mol:
C -2.768 -0.189 -1.896
C -1.513 -0.442 -1.125
C -0.987 0.415 -0.240
C 0.191 0.165 0.591
C 0.439 -1.049 1.128
N 1.541 -1.364 1.895
C 1.161 1.299 0.848
C 2.362 1.025 -0.010
O 3.371 0.494 0.404
H -3.178 0.792 -1.665
H -3.528 -0.937 -1.664
H -2.587 -0.243 -2.970
H -1.002 -1.383 -1.302
H -1.465 1.385 -0.116
H -0.300 -1.832 1.026
H 1.676 -2.341 2.078
H 1.470 1.329 1.894
H 0.706 2.248 0.568
H 2.259 1.258 -1.082
H 2.398 -0.869 1.696

Changing bonds at start, saddle and product (Å; atoms numbered as listed): C4-C8 1.55, 1.87, 2.41; O9-H20 0.97, 1.13, 2.11; N6-H20 1.91, 1.35, 1.01


C[C@@H]1[C@H]2CS[C@@H]1CN2 → C[C@H]1C=CN[C@@H]1CS

Reactant (Å):
C -1.678 -0.805 0.895
C -0.806 -0.369 -0.271
C 0.667 -0.760 -0.148
C 1.305 -0.332 -1.469
S 0.522 1.290 -1.833
C -0.525 1.137 -0.345
C 0.351 1.352 0.886
N 1.112 0.081 0.975
H -1.245 -0.508 1.848
H -2.674 -0.372 0.814
H -1.784 -1.890 0.902
H -1.224 -0.725 -1.214
H 0.839 -1.816 0.066
H 2.384 -0.212 -1.376
H 1.094 -1.036 -2.275
H -1.391 1.789 -0.428
H 1.002 2.216 0.772
H -0.256 1.490 1.785
H 2.107 0.248 0.928

Transition state (Å), 67.0 kcal/mol above it:
C -1.684 -1.184 0.722
C -0.852 -0.346 -0.257
C 0.654 -0.599 -0.093
C 1.409 -0.154 -1.338
S 1.190 1.572 -1.852
C -0.911 1.090 0.121
C 0.242 1.439 0.897
N 0.969 0.191 1.115
H -1.329 -1.036 1.741
H -2.738 -0.913 0.674
H -1.589 -2.241 0.473
H -1.185 -0.531 -1.279
H 0.868 -1.654 0.097
H 2.480 -0.345 -1.223
H 1.072 -0.766 -2.181
H -1.713 1.771 -0.122
H 0.842 2.040 0.089
H 0.109 2.071 1.771
H 1.966 0.372 1.158

Product (Å), at 11.6 kcal/mol:
C -1.763 -1.312 0.374
C -0.888 -0.181 -0.162
C 0.621 -0.471 0.051
C 1.479 -0.311 -1.198
S 1.341 1.279 -2.060
C -1.085 1.105 0.597
C 0.020 1.398 1.285
N 1.028 0.433 1.140
H -1.550 -1.484 1.429
H -2.820 -1.065 0.279
H -1.581 -2.239 -0.172
H -1.091 -0.042 -1.227
H 0.755 -1.504 0.384
H 2.525 -0.501 -0.955
H 1.174 -1.055 -1.935
H -2.008 1.661 0.626
H 1.486 2.053 -0.979
H 0.185 2.230 1.953
H 1.972 0.783 1.080

Bond lengths, start to saddle to product (Å; atoms in order): S5-C6 1.83, 2.92, 3.60; C7-H17 1.09, 1.17, 2.77; S5-H17 2.81, 2.03, 1.34